Calculated reactions (gas phase, electronic energies; ±0.4 kcal/mol)

# OC12CN1[SiH2]2

| product | barrier (kcal/mol) |
|---|---|
| O=C1CN[SiH2]1 | 38.6 |
| O[SiH2]N1[C]C1 | 42.5 |
| C=NC(O)=[SiH2] | 51.1 |
| O=CCN=[SiH2] | 64.2 |